Computed reactions and their energies (electronic energies, gas phase; relative to separate molecules; closed-shell steps only; machine-learned potential, ±0.9 kcal/mol)

From CSC(=S)N1NO1.ClC1(Br)CSC1
- CSC(=S)N1ON1CC(Cl)(Br)CS: ΔE -21.8 kcal/mol